Addition: 25 computed examples (electronic energies, gas phase; relative to separate molecules; closed-shell steps only; from a machine-learned potential)

(barrier; kcal/mol)
C#C[SiH3].[SiH4] | [SiH3]/C=C/[SiH3] | 57 ± 1
C#CCC.O=CO | CC=C=COCO | 58 ± 1
C#CCC(C)=O.CC(=O)O | C=C(O)OC(=C)CC(C)=O | 45 ± 1
C#CC#C.O | C#C/C=C/O | 52 ± 1
BO.C#CC(C)=O | CC(=O)/C=C/BO | 15 ± 1
C#Cc1ccc(C)cc1.O=[O+][O-] | C#Cc1ccc(C)cc1OOO | 34 ± 2
C#CS.NO | NO/C=C/S | 42 ± 1
C#CP(C)C.Cl | C=C=P(C)(C)Cl | 32 ± 1
C#CC1CCC1.C=CC(=C)C | C=CC(=C)C/C=C/C1CCC1 | 35 ± 1
Br.C#CC=C | C#CCCBr | 41 ± 1
C#CN.C=CC(=C)OC | C=C(OC)C(C)C=C=N | 28 ± 1
C#CC1CCC1.CCO | C=C(OCC)C1CCC1 | 49 ± 1
C#CCO.Oc1ccccc1 | OCC#CC1(O)C=CCC=C1 | 60 ± 1
C#Cc1ccc(Cl)cc1.S | C#CC1=CC=C(Cl)CC1S | 61 ± 2
C#CCC(C)=O.CS | C=C(CC(C)=O)SC | 47 ± 1
BC.C#CC(C)C | CB/C=C/C(C)C | -4 ± 1
COC#CBr.NC/C(Cl)=C\O | CO/C(=C\Br)C(Cl)(C=O)CN | 23 ± 1
C#CC1CO1.Nc1ccccc1 | N[C@@H]1C=CC=C[C@H]1C=C=C1CO1 | 56 ± 1
C#CC1CC1.NO | NO/C=C/C1CC1 | 51 ± 1
C#CC(N)=O.C=CO | C#CC(N)(O)CC=O | 26 ± 1
C#CF.c1cc[nH]c1 | F/C=C/C1C=CN=C1 | 54 ± 1
C#C.C#N | C=CC#N | 80 ± 1
C#CC.c1ccoc1 | C=C=CC1C=COC1 | 45 ± 1
C#CS(C)=O.CNC | CNC/C=[C-]\[S+](C)O | 49 ± 1
C#CF.F | C=C(F)F | 44 ± 1